Computed reactions, easiest found (electronic energies, gas phase; reactants and products apart; closed-shell steps only; from a machine-learned potential)

{"reactant": "C=C/C=C/OC.N#CBr", "reactions_kcal_mol": [{"product": "COC1C=CCC(Br)=N1", "barrier": 21, "reaction_energy": -34, "error": 1, "type": "[4+2] cycloaddition"}, {"product": "COC1C=CCN=C1Br", "barrier": 27, "reaction_energy": -29, "error": 1, "type": "[4+2] cycloaddition"}, {"product": "COC=C=CC/N=C/Br", "barrier": 53, "reaction_energy": 7, "error": 1, "type": "addition"}]}

---

{"reactant": "C=COC.CSC#N", "reactions_kcal_mol": [{"product": "COC(CC#N)SC", "barrier": 47, "reaction_energy": -26, "error": 2}, {"product": "CCC(N=C=S)OC", "barrier": 67, "reaction_energy": -30, "error": 1}, {"product": "C=C/N=C(\\OC)SC", "barrier": 72, "reaction_energy": -14, "error": 1}, {"product": "CCC(OC)SC#N", "barrier": 72, "reaction_energy": -24, "error": 1}, {"product": "CS/C(C)=N/CC=O", "barrier": 76, "reaction_energy": -26, "error": 1}, {"product": "COC(C)CSC#N", "barrier": 78, "reaction_energy": -23, "error": 1, "type": "addition"}]}

---

{"reactant": "C=CC=C.CC#N", "reactions_kcal_mol": [{"product": "CC1=NCC=CC1", "barrier": 31, "reaction_energy": -21, "error": 1, "type": "[4+2] cycloaddition"}, {"product": "C=C=NC(C)C=C", "barrier": 46, "reaction_energy": 10, "error": 1, "type": "addition"}, {"product": "C=C=CCC(C)=N", "barrier": 49, "reaction_energy": 8, "error": 1, "type": "addition"}, {"product": "C=C=NCCC=C", "barrier": 50, "reaction_energy": 12, "error": 1, "type": "addition"}, {"product": "C=C=CC/N=C/C", "barrier": 59, "reaction_energy": 16, "error": 1, "type": "addition"}]}

---

{"reactant": "C=NC(=O)N1C/C(=C\\C)CN1", "reactions_kcal_mol": [{"product": "C/C=C1\\C=NNC1.CN=C=O", "barrier": 46, "reaction_energy": 2, "error": 1}, {"product": "CC=C1CN=NC1.CN=C=O", "barrier": 50, "reaction_energy": 7, "error": 1}, {"product": "C=CC(=C)CN(N)C(=O)N=C", "barrier": 80, "reaction_energy": 8, "error": 1}, {"product": "C=N.C=NC(=O)/N=C\\C=C\\C", "barrier": 90, "reaction_energy": 14, "error": 1}]}

---

{"reactant": "CC1CCC=C(CN)C1", "reactions_kcal_mol": [{"product": "C=CC.C=CC(=C)CN", "barrier": 70, "reaction_energy": 45, "error": 1, "type": "retro-[4+2] cycloaddition"}, {"product": "C[C@@H]1CCC[C@@]2(CN2)C1", "barrier": 79, "reaction_energy": 9, "error": 1}, {"product": "C=C1C=CCC(C)C1.N", "barrier": 82, "reaction_energy": 10, "error": 1, "type": "loss of ammonia"}]}

---

{"reactant": "C1=NC23C=[PH]2N3S1.NC1CCNS1", "reactions_kcal_mol": [{"product": "C1=[PH]2N3SC(NC4CCNS4)NC132", "barrier": 35, "reaction_energy": -10, "error": 1, "type": "addition"}, {"product": "NC1CC[NH+](C2[PH]3=NC23/N=C\\[S-])S1", "barrier": 38, "reaction_energy": -9, "error": 1}, {"product": "N[C@@H]1CCN([C@@H]2N=C3CPN3S2)S1", "barrier": 38, "reaction_energy": -19, "error": 1}]}